Calculated reactions, lowest barriers found (gas phase, electronic energies; products apart; closed-shell steps only; machine-learned potential)

reaction, barrier, reaction energy (kcal/mol)
C[SiH2]C(O)C(C)=C=S -> CC#CS.C[SiH2]C=O | 41 ± 1 | 32 ± 1
C[SiH2]C(O)C(C)=C=S -> CC(=C=S)C[SiH](C)O | 44 ± 1 | -48 ± 1
C[SiH2]C(O)C(C)=C=S -> C[SiH2]O/C=C(/C)C=S | 52 ± 2 | -36 ± 1
C[SiH2]C(O)C(C)=C=S -> C[SiH2]C1OC(S)=C1C | 55 ± 1 | 7 ± 1
C[SiH2]C(O)C(C)=C=S -> C/[SiH]=C\O.CC#CS | 62 ± 1 | 58 ± 1
C[SiH2]C(O)C(C)=C=S -> CC=C=S.C[SiH2]C=O | 65 ± 1 | 21 ± 1
C[SiH2]C(O)C(C)=C=S -> C.CC(=C=S)C1O[SiH2]1 | 66 ± 1 | 16 ± 1
O=C1CC[SiH](O)C1 -> C=C1CC[SiH](O)O1 | 41 ± 1 | -16 ± 1
O=C1CC[SiH](O)C1 -> [O-]C1=C[SiH]([OH2+])CC1 | 64 ± 1 | 58 ± 1
O=C1CC[SiH](O)C1 -> CCC(=O)C[SiH]=O | 64 ± 1 | 32 ± 1
O=C1CC[SiH](O)C1 -> CC(=O)CC[SiH]=O | 65 ± 1 | 34 ± 1
O=C1CC[SiH](O)C1 -> OC1=C[SiH](O)CC1 | 65 ± 1 | 4 ± 1
O=C1CC[SiH](O)C1 -> OC1=CC[SiH](O)C1 | 69 ± 1 | 8 ± 1
O=C1CC[SiH](O)C1 -> C=[Si](O)CCC=O | 69 ± 1 | 41 ± 1
COC1=C([SiH3])CNCO1 -> C=C([SiH3])C(=O)OC.C=N | 22 ± 1 | 9 ± 1
COC1=C([SiH3])CNCO1 -> C=NCC([SiH3])C(=O)OC | 36 ± 1 | -12 ± 1
COC1=C([SiH3])CNCO1 -> CC1([SiH3])CNCOC1=O | 71 ± 1 | -25 ± 1
C=CC(CCC)OSN -> C=CC(O)CCC.N=S | 56 ± 1 | 33 ± 2
C=CC(CCC)OSN -> C/C=C\OSN.C=CC | 60 ± 1 | 23 ± 1
C=CC(CCC)OSN -> CCC[C@@H]1OSN[C@@H]1C | 63 ± 1 | -7 ± 1
C=CC(CCC)OSN -> CCC[C@@H]1OSN[C@H]1C | 67 ± 1 | -9 ± 1
C=CSSC(C)NN -> C/C=N/N.C=C[SH]=S | 36 ± 1 | 41 ± 1
C=CSSC(C)NN -> CC(=S)NN.CC=S | 39 ± 1 | 6 ± 1
C=CSSC(C)NN -> C/C=N/N.CC=S=S | 45 ± 1 | 20 ± 1
C=CSSC(C)NN -> C=CSS[C-](C)N[NH3+] | 62 ± 1 | 54 ± 1
CC1C=C(CCF)OCC1 -> C/C=C/C(=O)CCF.C=C | 56 ± 1 | 27 ± 1
CC1C=C(CCF)OCC1 -> C/C=C\C(=O)CCF.C=C | 59 ± 1 | 29 ± 1
CC1C=C(CCF)OCC1 -> C=CC1=CC(C)CCO1.F | 63 ± 1 | 10 ± 1
CC1C=C(CCF)OCC1 -> C=CC(C)CC(=O)CCF | 75 ± 1 | 5 ± 1
CC1C=C(CCF)OCC1 -> CC(C=C=CCF)CCO | 79 ± 1 | 33 ± 1
CC1C=C(CCF)OCC1 -> CC(/C=C/CCF)CC=O | 102 ± 1 | 9 ± 1
CC1C=C(CCF)OCC1 -> CC(C#CCCF)CCO | 109 ± 1 | 31 ± 1
C=C=NC(=C)[SiH](C)SCC -> C=C1CC([SiH](C)SCC)=N1 | 37 ± 1 | -2 ± 1
C=C=NC(=C)[SiH](C)SCC -> C#C[SiH](C)SCC.CC#N | 42 ± 1 | -2 ± 1
C=C=NC(=C)[SiH](C)SCC -> C=CN1C(=C)[Si]1(C)SCC | 42 ± 1 | -8 ± 1
C=C=NC(=C)[SiH](C)SCC -> CCS[SiH](C)C1=NC=CC1 | 70 ± 1 | -29 ± 1
C/C=N\C=C=C=O -> O=C=C1C=NCC1 | 60 ± 1 | -29 ± 1